Easiest reactions found, calculated (gas phase, electronic energies; reactants and products apart; closed-shell steps only; from a machine-learned potential)

**O=C1N=C=CC2=C1OC2**
1. N#C/C=C1/COC1=C=O; Ea = 4 ± 3 kJ/mol, reaction energy -76 ± 3 kJ/mol  (ring opening)
2. C=C1C=C=NC(=O)C1=O; Ea = 136 ± 9 kJ/mol, reaction energy -80 ± 3 kJ/mol  (ring opening)

**O=C(Br)OC(Cl)C1COC1**
1. ClC=C1COC1.O=C(O)Br; Ea = 214 ± 3 kJ/mol, reaction energy 78 ± 3 kJ/mol
2. O=C(Cl)Br.O=CC1COC1; Ea = 215 ± 3 kJ/mol, reaction energy 93 ± 3 kJ/mol
3. Cl.O=C(Br)OC=C1COC1; Ea = 250 ± 3 kJ/mol, reaction energy 93 ± 3 kJ/mol  (loss of hydrogen chloride)
4. C=CC(Cl)OC(=O)Br.C=O; Ea = 273 ± 9 kJ/mol, reaction energy 46 ± 3 kJ/mol  (retro-[2+2] cycloaddition)
5. Cl[C@H]1O[C@@]2(Br)OC[C@@H]1CO2; Ea = 280 ± 3 kJ/mol, reaction energy -28 ± 3 kJ/mol
6. O=C(Br)O[C@H]1COC[C@@H]1Cl; Ea = 281 ± 3 kJ/mol, reaction energy -81 ± 3 kJ/mol
7. O=C(Br)OC(Cl)[C-]1C[OH+]C1; Ea = 364 ± 3 kJ/mol, reaction energy 340 ± 3 kJ/mol  (hydrogen shift)
8. O[C@]1(Br)O[C@@H](Cl)[C@H]2CO[C@H]21; Ea = 371 ± 3 kJ/mol, reaction energy 6 ± 3 kJ/mol
9. C=C(CO)C(Cl)OC(=O)Br; Ea = 376 ± 3 kJ/mol, reaction energy -36 ± 3 kJ/mol

**CO[C@]1(Br)N=C[C@]1(N)S**
1. CO[C@]1(Br)N=C[C@]1([NH3+])[S-]; Ea = 135 ± 3 kJ/mol, reaction energy 83 ± 3 kJ/mol  ([1,3] hydrogen shift)
2. CO/C(Br)=N/C=C(/N)S; Ea = 153 ± 3 kJ/mol, reaction energy -73 ± 3 kJ/mol  (ring opening)
3. CO/C(Br)=N\C=C(/N)S; Ea = 182 ± 3 kJ/mol, reaction energy -57 ± 3 kJ/mol  (ring opening)
4. COC1(Br)N=CC1=N.S; Ea = 224 ± 3 kJ/mol, reaction energy 79 ± 3 kJ/mol  (loss of hydrogen sulfide)
5. C=O.NC1(S)CN=C1Br; Ea = 243 ± 3 kJ/mol, reaction energy 66 ± 3 kJ/mol  (loss of formaldehyde)
6. C=NC(Br)(OC)C(N)=S; Ea = 243 ± 3 kJ/mol, reaction energy -80 ± 3 kJ/mol
7. CO[C@]1(Br)N[C@@H]2S[C@@]21N; Ea = 244 ± 3 kJ/mol, reaction energy 14 ± 3 kJ/mol
8. C/N=C/C(N)(S)C(=O)Br; Ea = 277 ± 3 kJ/mol, reaction energy -105 ± 3 kJ/mol
9. [C-]#[N+][C@@](Br)(OC)[C@@H](N)S; Ea = 280 ± 3 kJ/mol, reaction energy 8 ± 3 kJ/mol

**C=C(C)C1=CN(C)CC1**
1. C=C(C)[C@H]1[C@H]2CN(C)[C@H]21; Ea = 345 ± 3 kJ/mol, reaction energy 177 ± 3 kJ/mol

**CC#CC(C)F.ONC1CCC1**
1. C/C=C(/ONC1CCC1)C(C)F; Ea = 228 ± 4 kJ/mol, reaction energy -123 ± 4 kJ/mol  (addition)

**CCC(=O)[C@H]1OC[C@H](N)CS1**
1. CC/C(O)=C/OCC(N)C=S; Ea = 221 ± 3 kJ/mol, reaction energy 111 ± 3 kJ/mol
2. CCC(=O)C1OCC=CS1.N; Ea = 280 ± 3 kJ/mol, reaction energy 64 ± 3 kJ/mol  (loss of ammonia)
3. CC[C@]1(O)[C@H]2OC[C@H](N)[C@@H]1S2; Ea = 387 ± 3 kJ/mol, reaction energy 34 ± 3 kJ/mol
4. CCC(=O)C(OCC=N)SC; Ea = 434 ± 3 kJ/mol, reaction energy 76 ± 3 kJ/mol
5. [CH2-][OH+]C(S/C=C\N)C(=O)CC; Ea = 449 ± 4 kJ/mol, reaction energy 373 ± 4 kJ/mol

**CC(C)=C=S.OC1=C(Cl)SC1**
1. CC(C)C(=S)C1(Cl)SCC1=O; Ea = 80 ± 3 kJ/mol, reaction energy -161 ± 3 kJ/mol  (addition)

**N#CC(/C=N/O)CN**
1. C=N.N=C=C/C=N/O; Ea = 212 ± 2 kJ/mol, reaction energy 184 ± 2 kJ/mol
2. N#CC(C#N)CN.O; Ea = 262 ± 2 kJ/mol, reaction energy -108 ± 2 kJ/mol  (loss of water)
3. N#C[C@H]1CN[C@@H]1NO; Ea = 291 ± 2 kJ/mol, reaction energy 66 ± 2 kJ/mol
4. N=C1[C@H](CN)[C@H]1N=O; Ea = 301 ± 2 kJ/mol, reaction energy 213 ± 3 kJ/mol